Calculated relative energies of isomers, kcal/mol (gas phase, no zero-point energy; best shapes found)

isomer,energy
CCN(S)C(C#N)CS,0
CCN(S)C1CSC1=N,9 ± 1
CCN1SN[C]C1CS,38 ± 1

isomer,energy
CNCC(=O)CON,0
CNC/C(O)=C/ON,8 ± 1
CNC/C(O)=C\ON,9 ± 1
CN/C=C(/O)CON,11 ± 1

isomer,energy
CC1ON=C(/C=C(\Cl)Br)[SiH2]1,0
C=C[SiH2]C(/C=C(\Cl)Br)=N\O,11 ± 1
C=C[SiH2]C(/C=C(\Cl)Br)N=O,25 ± 1
CC1ONC(=C=C(Cl)Br)[SiH2]1,31 ± 1
CC/[SiH]=C(/C=C(\Cl)Br)N=O,31 ± 1
C[C@@H]1ON2C(=C[C@]2(Cl)Br)[SiH2]1,33 ± 1
CC1[OH+]N=C(/C=C(\Cl)Br)[SiH-]1,58 ± 1

isomer,energy
C[C@H]1[C@H](NO)NN[C@H]1F,0
C[C@@H](/C=N/O)[C@H](F)NN,1 ± 1
C[C@@H](/C=[NH+]/[O-])[C@H](F)NN,13 ± 1
C/C(=C/NO)C(F)NN,14 ± 1
C[C@@H]1[C@H](F)N(N)[C@H]1NO,16 ± 1

isomer,energy
CCC(C)(N)C1=C(C)CNC1,0
C=C([C@H](C)C=N)[C@@](C)(N)CC,7 ± 1
C=C(/C(C)=C/N)C(C)(N)CC,7 ± 1
CCC(C)(N)/C(C)=C(\C)C=N,8 ± 1
C=C(/C(C)=N\C)C(C)(N)CC,11 ± 1
C=C([C@@](C)(N)CC)[C@@]1(C)CN1,22 ± 1

isomer,energy
[C-]#[N+]C(C)(C)OCC,0
CCOC1(C)CC=N1,7 ± 1
CCO[C@@]1(C)[C@@H]2CN21,31 ± 1

isomer,energy
CSS[C@@H]1CC(=S)S[C@@H]1O,0
CSS[C@@H]1C=C(S)S[C@H]1O,10 ± 1
CSSC(C=O)CC(=S)S,10 ± 1
CSS/C(=C\O)CC(=S)S,15 ± 1
CSSC(C=O)C=C(S)S,19 ± 1
CSSC1COSC(=S)C1,20 ± 1

isomer,energy
[O-]CCO,0
O[CH-]CO,34 ± 1
[CH2-]OCO,47 ± 1

isomer,energy
N=C=CCN/C=C/N,0
N=C1[C@@H](N)[C@@H]2NC[C@H]12,3 ± 1
N#C[C@H]1CN[C@H]1[CH-][NH3+],30 ± 1
[NH-]/C(=C/N)C1C=[NH+]C1,42 ± 2

isomer,energy
CSCC(F)C(=O)N[SiH3],0
CSCC(F)C(=N)O[SiH3],5 ± 1
CSCC(F)/C(O)=N\[SiH3],17 ± 1
CSC/C(F)=C(\O)N[SiH3],26 ± 1